Easiest reactions found, calculated (gas phase, electronic energies; products apart)

CC/C(C)=C(/O)CC(C)(N)O

| product | barrier (kcal/mol) | reaction energy (kcal/mol) | kind |
|---|---|---|---|
| CC/C(C)=C(/O)CC(C)=O.N | 39 ± 1 | 8 ± 1 | loss of ammonia |
| CC/C(C)=C(/O)CC(C)=N.O | 52 ± 1 | 14 ± 1 | loss of water |


OCON1BC(O)S1

| product | barrier (kcal/mol) | reaction energy (kcal/mol) | kind |
|---|---|---|---|
| OCON([S-])BC=[OH+] | 28 ± 2 | 3 ± 1 | ring opening |
| C=O.OC1BN(O)S1 | 54 ± 1 | 19 ± 1 | loss of formaldehyde |
| BN(OCO)SC=O | 64 ± 1 | -10 ± 1 |  |


N=C(O)C#CCO

| product | barrier (kcal/mol) | reaction energy (kcal/mol) | kind |
|---|---|---|---|
| NC(=O)C#CCO | 35 ± 1 | -11 ± 1 | [1,3] hydrogen shift |
| NC(O)=C=C1CO1 | 53 ± 1 | 28 ± 1 |  |
| NC(O)=C=C=CO | 60 ± 1 | 15 ± 1 | [1,5] hydrogen shift |
| N#CC#CCO.O | 67 ± 1 | 8 ± 1 | loss of water |
| C=C=C(O)C(=N)O | 70 ± 1 | -6 ± 1 | [1,3] shift of a group |
| N=C=C=C(O)CO | 74 ± 1 | 10 ± 1 | [1,3] shift of a group |


O=C[C@H]1N2[C@@H](Cl)O[C@@]12CO

| product | barrier (kcal/mol) | reaction energy (kcal/mol) | kind |
|---|---|---|---|
| O=CC(/N=C\Cl)C(=O)CO | 19 ± 1 | -39 ± 1 |  |
| [O-]/C=C/[N+]1=C(CO)OC1Cl | 37 ± 1 | 16 ± 1 | ring opening |
| O=CC1N=C1CO.O=CCl | 43 ± 1 | -2 ± 1 | retro-[2+2] cycloaddition |